Computed reactions and their energies (electronic energies, gas phase; relative to separate molecules; products in contact; closed-shell steps only)

C=C1CC=CP1.O=N[C@]12C[C@H]1S2

| product | reaction energy (kJ/mol) | kind |
|---|---|---|
| C=C1CC=C[P-]1.O=[NH+][C@]12C[C@H]1S2 | 30 ± 9 | hydrogen transfer between molecules |

C[C@H]1C[C@]2(N)CN1CP2

| product | reaction energy (kJ/mol) | kind |
|---|---|---|
| CC1CC(N)=CN1CP | 45 ± 3 |  |
| CC1CC2(N)[CH-][NH+]1CP2 | 215 ± 3 | [1,2] hydrogen shift |
| CC1CC(N)=PCN1C | 15 ± 3 |  |
| CC1CC(=N)PCN1C | 23 ± 3 |  |
| CC(C)N1CPC(=N)C1 | 29 ± 3 |  |